Computed reactant, transition state and product (gas phase, no zero-point energy; ±2 kJ/mol)

NS/C(N)=C1/CN1 → N.NC(=S)C1=NC1 (loss of ammonia)

Reactant (Å):
N -2.104 -0.972 0.174
S -1.884 0.596 -0.460
C -0.119 0.703 -0.559
N 0.393 1.470 -1.635
C 0.663 0.125 0.338
C 1.926 -0.376 0.828
N 0.621 -0.582 1.548
H -2.603 -0.927 1.051
H -2.613 -1.548 -0.479
H 0.616 2.415 -1.361
H -0.249 1.493 -2.413
H 2.366 -1.222 0.317
H 2.615 0.272 1.350
H 0.253 -1.517 1.409

Transition state (Å), 130 kJ/mol above it:
N -1.651 -1.236 0.336
S -1.960 0.490 -0.192
C -0.324 0.956 -0.503
N 0.068 1.316 -1.825
C 0.512 0.498 0.477
C 1.751 -0.100 0.938
N 0.379 -0.262 1.552
H -2.416 -1.566 0.912
H -1.513 -1.849 -0.457
H 0.950 0.896 -2.081
H 0.146 2.315 -1.940
H 2.178 -0.946 0.406
H 2.455 0.494 1.508
H -0.693 -1.075 0.980

Product (Å), at -66 kJ/mol:
N -1.053 -1.813 -0.253
S -1.932 1.829 0.442
C -0.477 1.311 -0.101
N -0.009 1.469 -1.349
C 0.476 0.614 0.770
C 1.741 -0.068 0.947
N 0.578 0.191 1.946
H -1.854 -1.490 -0.777
H -1.063 -2.824 -0.305
H 0.832 0.998 -1.633
H -0.612 1.877 -2.042
H 1.849 -1.091 0.617
H 2.644 0.496 1.134
H -1.239 -1.571 0.714

Bond lengths, start to saddle to product (Å; atoms in order): N1–S2 1.71, 1.83, 3.81; N7–H14 1.01, 1.46, 2.82; N1–H14 2.72, 1.17, 1.01


C[C@H]1N=C[C@@H](C)[C@@]1(O)Cl → C[C@H]1N=C[C@@H](C)C1=O.Cl (loss of hydrogen chloride)

Reactant (Å):
C -2.280 -0.818 -0.207
C -0.782 -0.906 0.011
C -0.312 -0.809 1.439
N 0.824 -0.259 1.620
C 1.348 0.143 0.307
C 2.179 1.403 0.380
C 0.129 0.155 -0.630
O 0.530 -0.097 -1.932
Cl -0.702 1.767 -0.574
H -2.523 -0.799 -1.270
H -2.769 -1.688 0.228
H -2.694 0.079 0.249
H -0.416 -1.858 -0.391
H -0.878 -1.205 2.277
H 1.974 -0.678 -0.058
H 1.613 2.211 0.836
H 3.062 1.214 0.986
H 2.492 1.709 -0.616
H -0.226 0.015 -2.514

Transition state (Å), 142 kJ/mol above it:
C -2.218 -0.785 -0.222
C -0.738 -0.972 0.041
C -0.247 -0.887 1.464
N 0.933 -0.433 1.633
C 1.476 -0.048 0.329
C 2.088 1.346 0.338
C 0.341 -0.190 -0.636
O 0.481 0.043 -1.882
Cl -1.104 2.007 -1.027
H -2.427 -0.775 -1.289
H -2.765 -1.611 0.232
H -2.555 0.161 0.192
H -0.459 -1.983 -0.317
H -0.843 -1.222 2.305
H 2.245 -0.773 0.035
H 1.336 2.075 0.631
H 2.914 1.360 1.043
H 2.449 1.600 -0.655
H -0.337 0.665 -2.076

Product (Å), at -2 kJ/mol:
C -1.978 0.130 0.265
C -0.781 -0.769 -0.039
C -0.133 -1.367 1.179
N 1.099 -1.101 1.378
C 1.593 -0.244 0.297
C 2.187 1.052 0.824
C 0.399 -0.010 -0.617
O 0.399 0.678 -1.614
Cl -1.993 -0.023 -3.496
H -2.348 0.586 -0.649
H -2.783 -0.452 0.709
H -1.701 0.920 0.963
H -1.085 -1.546 -0.748
H -0.676 -1.989 1.882
H 2.357 -0.791 -0.263
H 1.448 1.600 1.407
H 3.037 0.833 1.465
H 2.512 1.675 -0.008
H -0.985 0.396 -2.796

Bond lengths, start to saddle to product (Å; atoms in order): C7–Cl9 1.81, 2.66, 3.74; O8–H19 0.96, 1.05, 1.84; Cl9–H19 2.66, 1.87, 1.30


CC1=NC(N=N)CC1 → CC1CCC=N1.N#N (loss of nitrogen)

Reactant (Å):
C 0.796 -0.799 -2.025
C 0.285 -0.128 -0.798
N -0.958 0.110 -0.612
C -1.128 0.709 0.706
N -1.749 -0.220 1.692
N -2.081 -1.352 1.314
C 0.268 1.114 1.209
C 1.201 0.280 0.330
H 1.509 -0.151 -2.537
H 1.330 -1.711 -1.756
H -0.022 -1.040 -2.697
H -1.816 1.551 0.653
H -1.874 -1.474 0.304
H 0.375 0.925 2.273
H 0.428 2.176 1.031
H 2.071 0.828 -0.029
H 1.570 -0.618 0.832

Transition state (Å), 59 kJ/mol above it:
C 0.496 -0.977 -1.926
C 0.066 -0.235 -0.701
N -1.033 0.509 -0.687
C -1.127 1.051 0.549
N -1.707 -0.381 1.546
N -1.272 -1.411 1.189
C 0.250 1.219 1.178
C 1.066 0.186 0.377
H 1.182 -0.356 -2.509
H 1.025 -1.892 -1.668
H -0.364 -1.217 -2.544
H -1.916 1.765 0.737
H -0.667 -1.292 0.190
H 0.248 1.037 2.251
H 0.607 2.235 1.011
H 1.954 0.616 -0.087
H 1.394 -0.658 0.984

Product (Å), at -215 kJ/mol:
C 0.541 -0.777 -2.022
C 0.034 -0.482 -0.626
N -1.087 0.475 -0.669
C -0.921 1.343 0.246
N -2.229 -0.947 2.409
N -1.817 -1.910 2.081
C 0.307 1.187 1.105
C 1.091 0.140 0.306
H 0.896 0.139 -2.494
H 1.367 -1.487 -1.986
H -0.251 -1.196 -2.640
H -1.655 2.128 0.396
H -0.368 -1.403 -0.194
H 0.018 0.829 2.096
H 0.840 2.127 1.246
H 1.859 0.628 -0.298
H 1.581 -0.599 0.935

Bond lengths, start to saddle to product (Å; atoms in order): C4–N5 1.49, 1.84, 3.41; N6–H13 1.04, 1.17, 2.74; C2–H13 2.77, 1.56, 1.09